Calculated reactions (electronic energies, gas phase; relative to the pair in contact)

reaction, barrier (kJ/mol)
NCCBr.[F-]>>NCCF.[Br-]  37 ± 2
NCCBr.[F-]>>C1CN1.F.[Br-]  48 ± 2
NCCBr.[F-]>>C=CN.F.[Br-]  55 ± 1
NCCBr.[F-]>>C=N.CBr.[F-]  227 ± 2
CC(=O)[O-].ClCCBr>>CC(=O)OCCCl.[Br-]  59 ± 3
CC(=O)[O-].ClCCBr>>CC(=O)OCCBr.[Cl-]  75 ± 2
CC(=O)[O-].ClCCBr>>C=CCl.CC(=O)O.[Br-]  83 ± 2
SCBr.[Cl-]>>C=S.Cl.[Br-]  53 ± 2
SCBr.[Cl-]>>SCCl.[Br-]  72 ± 2
SCBr.[Cl-]>>Cl.[CH2-]SBr  91 ± 2